Calculated start, saddle point and product (electronic energies, gas phase; from a machine-learned potential, ±0.7 kcal/mol)

C=CO[Si](C)(CC)C(=O)Br → CC[Si@@]1(C)O[C@@H](Br)CC1=O

Start (Å)
C 2.9 -0.6 1.0
C 2.2 -1.5 0.4
O 1.0 -1.4 -0.1
Si -0.1 -0.2 0.0
C -0.6 0.1 1.8
C -1.5 -0.6 -1.1
C -2.5 0.6 -1.2
C 0.7 1.4 -0.6
O 0.9 2.5 -0.1
Br 1.3 1.2 -2.5
H 2.5 0.4 1.2
H 3.9 -0.8 1.4
H 2.7 -2.5 0.2
H 0.3 0.4 2.4
H -1.3 1.0 1.9
H -1.1 -0.8 2.2
H -1.1 -0.9 -2.0
H -2.1 -1.4 -0.7
H -2.0 1.5 -1.7
H -3.4 0.3 -1.9
H -2.9 0.9 -0.3

Saddle point (Å), 28.4 kcal/mol above the start
C 2.6 -0.1 0.7
C 2.2 -1.2 0.0
O 0.9 -1.6 0.2
Si -0.2 -0.4 0.2
C -0.9 -0.2 1.9
C -1.6 -0.6 -1.0
C -2.2 0.8 -1.3
C 1.1 1.0 0.1
O 1.3 2.2 0.1
Br 1.5 0.2 -2.4
H 2.2 0.0 1.8
H 3.5 0.4 0.5
H 2.8 -1.8 -0.7
H -0.1 -0.0 2.7
H -1.5 0.7 2.0
H -1.5 -1.0 2.2
H -1.1 -1.0 -1.9
H -2.3 -1.3 -0.6
H -1.5 1.5 -1.8
H -3.0 0.7 -2.0
H -2.6 1.3 -0.4

Product (Å), -4.2 kcal/mol from the start
C 2.5 0.2 0.1
C 2.1 -1.2 -0.4
O 0.9 -1.6 0.2
Si -0.2 -0.3 0.3
C -1.0 -0.4 2.0
C -1.5 -0.2 -1.0
C -2.3 1.1 -0.9
C 1.2 1.0 0.2
O 1.1 2.2 0.1
Br 2.0 -1.2 -2.3
H 2.8 0.1 1.2
H 3.3 0.6 -0.4
H 2.8 -2.0 -0.2
H -0.2 -0.4 2.8
H -1.7 0.4 2.2
H -1.5 -1.3 2.1
H -1.0 -0.3 -2.0
H -2.1 -1.1 -1.0
H -1.7 2.0 -0.9
H -3.0 1.2 -1.7
H -2.9 1.1 0.0

Changing bonds at start, saddle and product (Å; atoms numbered as listed): C8–Br10 2.03, 2.59, 3.42; C1–C8 3.39, 1.90, 1.53; C2–Br10 4.08, 2.84, 1.99